Loss of nitrogen: 6 computed examples (electronic energies, gas phase; relative to separate molecules; products apart, ions in contact; closed-shell steps only; ±0.6 kcal/mol)

(barrier, reaction energy; kcal/mol)
N=C=C=CN=N>>C#CC=N.N#N  11.7  -57.4
N=N[SiH2]C=O.SCC1CS1>>N#N.OC=[SiH2].SCC1CS1  24.2  -21.2
N=NN(Cl)C(CN)CO>>N#N.NCC(CO)NCl  24.9  -60.8
CC(=O)OO.[N-]=[N+]=N>>CC(=O)O.N#N.N=O  35.6  -62.5
CSCC(=O)OO.[N-]=[N+]=N>>CSCC(=O)O.N#N.N=O  46.6  -62.8
CC(=O)OO.[N-]=[N+]=N>>CC(=O)[O-].N#N.[NH2+]=O  48.8  -35.4